Lowest calculated barriers found (electronic energies, gas phase; products apart; closed-shell steps only; from a machine-learned potential)

reaction, barrier, reaction energy (kcal/mol)
F/C(Br)=C\S>>BrC1=CS1.F,63 ± 1,43 ± 1
C=C1BC=NO1>>O=C1CBC=N1,43 ± 1,-35 ± 1
C=C1BC=NO1>>C=C1BC1N=O,70 ± 1,58 ± 1
C=C1BC=NO1>>C=CB1C=NO1,78 ± 2,-7 ± 1